Calculated reactions (gas phase, no zero-point energy; machine-learned potential, ±2 kcal/mol)

C=N[C@H]1C(=[CH2:3])[C@H:2](C)[S:1]1 → C=NC1/C(=[CH:2]/C)[CH2:3][S:1]1 ([1,3] shift of a group): broken S1–C2; formed S1–C3; Ea = 45.2 kcal/mol

C=N[C@H:1]1C(=[CH2:4])[C@H:3](C)[S:2]1 → C=N/[CH:1]=C(/[C:3](C)=[S:2])[CH3:4] (rearrangement): broken C1–S2, C3–H5; formed C4–H5; Ea = 67.4 kcal/mol